Calculated reactions and barriers (gas phase, no zero-point energy; products apart; closed-shell steps only)

O=[C:2](C#[CH:1])[O:3]C(S)=[CH2:4] → O=[C:2]=C=[CH:1][CH2:4]C(S)=[O:3] ([3,3] sigmatropic shift): broken C2-O3; formed C1-C4; ΔE = -0.61 ± 0.02 eV; barrier 1.23 ± 0.02 eV

O=C(OC(=[CH2:3])[SH:4])[C:2]#[CH:1] → O=C1OC(=[S:4])[CH2:3][C:2]1=[CH2:1] (rearrangement): broken S4-H5; formed C1-H5, C2-C3; ΔE = -2.18 ± 0.02 eV; barrier 2.09 ± 0.03 eV

C#CC(=O)[O:1][C:2](=C)[SH:3] → C#CC(=O)[OH:1].C=[C:2]=[S:3] (fragmentation): broken O1-C2, S3-H4; formed O1-H4; ΔE = 0.47 ± 0.02 eV; barrier 2.11 ± 0.02 eV

C#CC(=[O:1])[O:2][C:3](S)=[CH2:4] → C#CC([OH:1])=[O:2].S[C:3]#[CH:4] (fragmentation): broken O2-C3, C4-H5; formed O1-H5; ΔE = 1.15 ± 0.02 eV; barrier 2.39 ± 0.02 eV

C=C(OC(=O)[C:2]#[CH:1])[SH:3] → C=c1oc(=O)[c:2](=[CH2:1])[s:3]1 (rearrangement): broken S3-H4; formed C1-H4, C2-S3; ΔE = -1.86 ± 0.02 eV; barrier 2.53 ± 0.09 eV


C/C([O:2][B:1](C)S)=[CH:3]/Cl → CC(=[O:2])[CH:3](Cl)[B:1](C)S ([1,3] shift of a group): broken B1-O2; formed B1-C3; ΔE = 0.64 ± 0.02 eV; barrier 1.90 ± 0.02 eV

CB(O/[C:2](C)=[CH:3]\Cl)[SH:1] → CB1O[C@@H:2](C)[C@@H:3](Cl)[S:1]1 (rearrangement): broken S1-H4; formed S1-C3, C2-H4; ΔE = -0.74 ± 0.02 eV; barrier 2.45 ± 0.09 eV

CB(S)[O:1]/[C:2](=C\Cl)[CH3:3] → CB(S)[OH:1].ClC=[C:2]=[CH2:3] (fragmentation): broken O1-C2, C3-H4; formed O1-H4; ΔE = 1.40 ± 0.02 eV; barrier 3.75 ± 0.03 eV

CB(S)[O:1]/[C:2](C)=[CH:3]\Cl → CB(S)[O:1]/[C:3](Cl)=[CH:2]\C (rearrangement): broken O1-C2, C3-H4; formed O1-C3, C2-H4; ΔE = 0.06 ± 0.02 eV; barrier 5.10 ± 0.02 eV


C[C@@:1]1([SiH3:2])C[C@@H](CN)[O:3]1 → C[C@H:1]1C[C@@H](CN)[O:3][SiH2:2]1 (rearrangement): broken C1-O3, Si2-H4; formed C1-H4, Si2-O3; ΔE = -2.32 ± 0.02 eV; barrier 1.78 ± 0.02 eV

C[C@@:1]1([SiH3])[CH2:2][C@@H:3](CN)[O:4]1 → C[C:1]([SiH3])=[O:4].NC[CH:3]=[CH2:2] (retro-[2+2] cycloaddition): broken C1-C2, C3-O4; ΔE = 0.52 ± 0.02 eV; barrier 2.76 ± 0.02 eV

C[C@@]1([SiH3])C[C@@H:1](C[NH2:2])O1 → CC1([SiH3])C[C-:1](C[NH3+:2])O1 ([1,3] hydrogen shift): broken C1-H3; formed N2-H3; ΔE = 3.17 ± 0.02 eV; barrier 3.28 ± 0.02 eV


CCOC(=O)[CH:1]1[NH:2][O:3]1 → CCOC(=O)[C:1]([NH2:2])=[O:3] (rearrangement): broken C1-H4, N2-O3; formed N2-H4; ΔE = -3.01 ± 0.02 eV; barrier 1.78 ± 0.09 eV

CCO[C:1](=O)[CH:2]1[NH:3][O:4]1 → CCO[C:1](=O)[NH:3][CH:2]=[O:4] (rearrangement): broken C1-C2, N3-O4; formed C1-N3; ΔE = -2.90 ± 0.02 eV; barrier 2.05 ± 0.09 eV

N1OC1C([O:3][CH2:2][CH3:1])=[O:4] → N1OC1C(=[O:3])[OH:4].[CH2:1]=[CH2:2] (loss of ethylene): broken C1-H5, C2-O3; formed O4-H5; ΔE = 0.84 ± 0.02 eV; barrier 2.30 ± 0.02 eV

CCOC(=[O:1])[CH:2]1NO1 → CCO/C([OH:1])=[C:2]1/NO1 ([1,3] hydrogen shift): broken C2-H3; formed O1-H3; ΔE = 1.85 ± 0.03 eV; barrier 3.51 ± 0.03 eV


NC(=C=[N:2][NH2:1])[OH:3] → NC(C#[N:2])=[O:3].[NH3:1] (loss of ammonia): broken N1-N2, O3-H4; formed N1-H4; ΔE = -2.43 ± 0.02 eV; barrier 0.57 ± 0.02 eV

NN=[C:1]=C(N)[OH:2] → N/N=[CH:1]/C(N)=[O:2] ([1,3] hydrogen shift): broken O2-H3; formed C1-H3; ΔE = -2.06 ± 0.02 eV; barrier 0.66 ± 0.02 eV

OC(=C=[N:2][NH2:1])[NH2:3] → OC(C#[N:2])=[NH:3].[NH3:1] (loss of ammonia): broken N1-N2, N3-H4; formed N1-H4; ΔE = -1.93 ± 0.02 eV; barrier 0.92 ± 0.02 eV

NN=[C:1]=C(O)[NH2:2] → N/N=[CH:1]/C(O)=[NH:2] ([1,3] hydrogen shift): broken N2-H3; formed C1-H3; ΔE = -1.49 ± 0.02 eV; barrier 1.55 ± 0.02 eV


CCC(CC)C(=[NH:1])[C:2](C)=[O:3] → CCC(CC)C1=[N:1][C:2]1(C)[OH:3] (rearrangement): broken N1-H4; formed N1-C2, O3-H4; ΔE = 1.21 ± 0.03 eV; barrier 2.63 ± 0.09 eV

CCC(CC)[C:1](=N)[C:2](=O)[CH3:3] → CCC(CC)[CH:1]=N.O=[C:2]=[CH2:3] (loss of ketene): broken C1-C2, C3-H4; formed C1-H4; ΔE = 1.33 ± 0.03 eV; barrier 3.83 ± 0.03 eV